Loss of carbon monoxide, calculated barrier and reaction energy (gas phase, no zero-point energy; products apart; closed-shell steps only; machine-learned potential)

(barrier, reaction energy; eV)
C[C@H]1CN[Si@H]1C(=O)Cl → C[C@H]1CN[Si@H]1Cl.[C-]#[O+]: 0.16 ± 0.02, -1.15 ± 0.02
O=C1OC[Si]1(F)S → F[Si]1(S)CO1.[C-]#[O+]: 0.91 ± 0.02, +0.10 ± 0.02
O=C1[C@H]2O[C@H]2N1C#CCl → O=C/C=N/C#CCl.[C-]#[O+]: 1.06 ± 0.03, -1.08 ± 0.03
O[C]C1=CC1C=S → C#CCC=S.[C-]#[O+]: 1.40 ± 0.02, -2.68 ± 0.02
C[C@H]1C(=C=O)O[C@H]1Br → C[C@H]1C(=O)[C@H]1Br.[C-]#[O+]: 2.66 ± 0.09, -0.39 ± 0.03
CC1=NCC(C)C1=C=O → CC1=CC(C)C=N1.[C-]#[O+]: 3.50 ± 0.03, +0.14 ± 0.03
NC1OCC=C1C=O → NC1C=CCO1.[C-]#[O+]: 3.81 ± 0.03, +0.09 ± 0.02